Easiest computed reactions found for C1=CC1, by partner (electronic energies, gas phase; relative to separate molecules; from a machine-learned potential)

| partner | products | barrier (kcal/mol) | reaction energy (kcal/mol) |
|---|---|---|---|
| formonitrile oxide | C1=NO[C@H]2C[C@@H]12 | 8.8 ± 0.4 | -71.3 ± 0.4 |
| diazomethane | C1N=N[C@H]2C[C@@H]12 | 8.8 ± 0.5 | -63.7 ± 0.4 |
| phosphoric acid | O=P(O)(O)OC1CC1 | 18.8 ± 0.6 | -39.8 ± 0.6 |
| trimethylamine | [CH2-]/C=C\[N+](C)(C)C | 37.7 ± 0.5 | -5.3 ± 0.5 |
| pyrrole | C1=CC(C2CC2)C=N1 | 39.0 ± 0.6 | -33.9 ± 0.6 |
| silane | [SiH3]C1CC1 | 40.0 ± 0.3 | -58.3 ± 0.3 |